Calculated reactions and barriers (gas phase, electronic energies; products apart; machine-learned potential, ±2 kJ/mol)

C/C(=[N:1]\Cl)[NH:2][CH:3]=O → CC([N:1](Cl)[CH:3]=O)=[NH:2] ([1,3] shift of a group): broken N2–C3; formed N1–C3; activation energy 158 kJ/mol; reaction energy 16 kJ/mol

C/C(=[N:1]\Cl)[NH:2]C=O → C/C([NH:1]Cl)=[N:2]\C=O ([1,3] hydrogen shift): broken N2–H3; formed N1–H3; activation energy 163 kJ/mol; reaction energy 27 kJ/mol

C/C(=N\Cl)[NH:1]C=[O:2] → CC(=N\Cl)/[N:1]=C/[OH:2] ([1,3] hydrogen shift): broken N1–H3; formed O2–H3; activation energy 163 kJ/mol; reaction energy 16 kJ/mol

O=CN/C([CH3:1])=[N:2]/Cl → O=CNC(=[CH2:1])[NH:2]Cl (rearrangement): broken C1–H3; formed N2–H3; activation energy 208 kJ/mol; reaction energy 31 kJ/mol

O=C[NH:3]/[C:2](=N/Cl)[CH3:1] → O=C[N:3]=[C:2]=NCl.[CH4:1] (loss of methane): broken C1–C2, N3–H4; formed C1–H4; activation energy 421 kJ/mol; reaction energy 146 kJ/mol